Calculated start, saddle point and product (gas phase, no zero-point energy; ±1.8 kJ/mol)

C=CC1C=C1N → C=C/C=C\[C]N (ring opening)

13
reactant, positions in Å
C 0.421 2.088 -1.222
C 0.400 0.787 -0.931
C -0.596 0.150 -0.038
C -1.021 -1.297 -0.258
C -0.239 -1.063 0.749
N 0.568 -1.462 1.774
H -0.310 2.767 -0.801
H 1.163 2.505 -1.887
H 1.139 0.121 -1.365
H -1.317 0.850 0.385
H -1.554 -1.963 -0.907
H 0.745 -0.764 2.473
H 0.379 -2.375 2.151

13
transition state, 117 kJ/mol above the reactant
C 0.628 1.884 -0.327
C 0.244 0.686 -0.819
C -1.012 0.055 -0.543
C -1.123 -1.383 -0.565
C -0.321 -1.472 0.481
N 0.675 -1.143 1.292
H -0.042 2.473 0.286
H 1.583 2.316 -0.587
H 0.950 0.109 -1.408
H -1.789 0.665 -0.090
H -1.834 -2.078 -0.983
H 1.135 -0.242 1.165
H 0.684 -1.524 2.220

13
product, 2 kJ/mol relative to the reactant
C 0.146 2.398 0.044
C 0.111 1.074 0.256
C -0.978 0.228 -0.202
C -1.055 -1.114 -0.048
C -0.089 -1.965 0.629
N 1.083 -1.969 0.050
H -0.644 2.899 -0.499
H 0.962 3.004 0.410
H 0.917 0.607 0.805
H -1.829 0.742 -0.633
H -1.977 -1.609 -0.333
H 1.288 -1.451 -0.803
H 1.842 -2.497 0.446

Changing bonds at start, saddle and product (Å; atoms numbered as listed): C3-C5 1.49, 1.96, 2.51